Calculated relative energies of isomers, kJ/mol (gas phase, electronic energies; best shapes found)

| isomer | energy |
|---|---|
| C/C=C1/CS/C(=C(\C)O)C1F | 0 |
| C=C[C@H](C)[C@@H](F)C(=S)C(C)=O | 37 ± 3 |
| C=C[C@H](C)[C@H](F)C(=S)C(C)=O | 38 ± 3 |
| C/C=C/CS/C(=C\F)C(C)=O | 42 ± 3 |
| CC1=C2SC[C@H]([C@@H](C)O1)[C@H]2F | 76 ± 3 |

| isomer | energy |
|---|---|
| C/C(O)=C/c1cccs1 | 0 |
| CC(=O)/C=C1\CC=CS1 | 34 ± 3 |
| CC(=O)[C@H]1[C@@H]2C=CS[C@@H]21 | 69 ± 3 |
| C=C(O)/C=C1/CC=CS1 | 92 ± 3 |
| CC(=O)/C=C/C=C\C=S | 105 ± 3 |

| isomer | energy |
|---|---|
| C[SiH2]N=C=[O+]C(C)(C)C | 0 |
| CC(C)(C)O/C=[N+]1/C[SiH2]1 | 115 ± 3 |
| C=[N+]([SiH3])C1CC(C)(C)O1 | 116 ± 3 |
| CC(C)(C)[O+]=C=NC[SiH3] | 165 ± 3 |
| CC(C)C[O+]=C=NC[SiH3] | 209 ± 3 |
| CC(C)(C)[OH+]C1=NC[SiH2]1 | 237 ± 3 |

| isomer | energy |
|---|---|
| CC(=O)CC1CCC1 | 0 |
| C=CCCCC(=C)O | 39 ± 1 |
| C=C(O)CC1CCC1 | 49 ± 1 |